Loss of hydrogen, calculated reaction energy (electronic energies, gas phase; products apart; closed-shell steps only; machine-learned potential, ±0.5 kcal/mol)

reaction energy in kcal/mol
- C/C(F)=C(\S)CO → C=C(F)C(=S)CO.[H][H]: +33
- C/C=C(\O)[SiH2]SN → C/C=C(\O)[SiH]1NS1.[H][H]: +25
- CC1=NC(C(C)C)CC1 → CC1=CCC(C(C)C)=N1.[H][H]: +32
- CCSC1=CC(C)CN1 → CCSC1=NCC(C)=C1.[H][H]: +18
- NC1=C(Br)C(Br)SC1 → Nc1csc(Br)c1Br.[H][H]: +25
- CN(N)[SiH3] → CN1N[SiH2]1.[H][H]: +35
- C[C@@H]1N[C@H](CN)CO1 → C/C=N/C(C=O)CN.[H][H]: +33
- COC(P)OC → COC(=P)OC.[H][H]: +21
- CNC(=S)C(C)O → CNC(=S)C(C)=O.[H][H]: +21
- C[C@@]1(CF)C[C@H](N)CO1 → C/C(=C\F)CC(N)C=O.[H][H]: +37
- CN(N)[SiH3] → NN1C[SiH2]1.[H][H]: +51
- [SiH3][C@@H]1C[C@@H]1Cl → [H][H].[SiH2]=C1CC1Cl: +61